Calculated relative energies of isomers, kcal/mol (gas phase, no zero-point energy; best shapes found; ±0.5 kcal/mol)

OC/C=C/B(O)O < C=CC(O)B(O)O < OB(O)C1CCO1 < OCCC1OB1O < CCOC1OB1O
0.0, 1.0, 11.9, 32.1, 36.9